Easiest reactions found, calculated (gas phase, no zero-point energy; reactants and products apart; closed-shell steps only)

{"reactant": "C=C(C=O)C(O)CO", "reactions_kj_mol": [{"product": "C=C1[C@H](O)CO[C@@H]1O", "barrier": 174, "reaction_energy": 1, "error": 1}, {"product": "C=C1[C@@H](O)CO[C@@H]1O", "barrier": 185, "reaction_energy": 2, "error": 1}, {"product": "C=C=CO.O=CCO", "barrier": 237, "reaction_energy": 177, "error": 1}, {"product": "C[C@@]1(C=O)OC[C@@H]1O", "barrier": 302, "reaction_energy": 43, "error": 1}, {"product": "O/C=C1/COCC1O", "barrier": 312, "reaction_energy": 13, "error": 1}, {"product": "C=C(C=O)/C=C/O.O", "barrier": 321, "reaction_energy": 35, "error": 1, "type": "loss of water"}, {"product": "C=C(C=O)C=O.CO", "barrier": 441, "reaction_energy": 84, "error": 1, "type": "loss of methanol"}]}

{"reactant": "C[C@@H]1[C@@H](Br)CCOC1(Cl)Cl", "reactions_kj_mol": [{"product": "CC1=C(Cl)OCCC1Br.Cl", "barrier": 173, "reaction_energy": 59, "error": 3, "type": "loss of hydrogen chloride"}, {"product": "Br.CC1C=CCOC1(Cl)Cl", "barrier": 250, "reaction_energy": 93, "error": 3, "type": "loss of hydrogen bromide"}, {"product": "C=C[C@H](Br)[C@@H](C)C(O)(Cl)Cl", "barrier": 329, "reaction_energy": 66, "error": 3}, {"product": "CC(=C(Cl)Cl)C(Br)CCO", "barrier": 374, "reaction_energy": 78, "error": 3}, {"product": "C=CC(Br)CCOC(Cl)Cl", "barrier": 446, "reaction_energy": 110, "error": 3}]}

{"reactant": "CC(=S)SN=O.NC(O)(F)F", "reactions_kj_mol": [{"product": "CC(S)(NC(O)(F)F)SN=O", "barrier": 132, "reaction_energy": -19, "error": 3, "type": "addition"}, {"product": "CC(=S)S.NC(F)(F)ON=O", "barrier": 152, "reaction_energy": 59, "error": 4}, {"product": "CC(S)(OC(N)(F)F)SN=O", "barrier": 167, "reaction_energy": -2, "error": 3, "type": "addition"}]}

{"reactant": "C[C@@]1(S)CC[C@]1(N)CO", "reactions_kj_mol": [{"product": "CC(=S)CCC(N)CO", "barrier": 250, "reaction_energy": -14, "error": 3}, {"product": "CCC(N)(CO)C(C)=S", "barrier": 283, "reaction_energy": -20, "error": 3}, {"product": "C=C1CCC1(N)CO.S", "barrier": 295, "reaction_energy": 100, "error": 3, "type": "loss of hydrogen sulfide"}, {"product": "CC1=CCC1(N)CO.S", "barrier": 306, "reaction_energy": 102, "error": 3, "type": "loss of hydrogen sulfide"}, {"product": "CC(S)CCC(=N)CO", "barrier": 373, "reaction_energy": -26, "error": 3}, {"product": "C.NC1(CO)CCC1=S", "barrier": 376, "reaction_energy": 78, "error": 9, "type": "loss of methane"}]}

{"reactant": "COc1onnc1N", "reactions_kj_mol": [{"product": "CO/C([O-])=C(\\N)[N+]#N", "barrier": 2, "reaction_energy": -87, "error": 2, "type": "ring opening"}, {"product": "NC1=NNOC12CO2", "barrier": 372, "reaction_energy": 100, "error": 3}]}

{"reactant": "CC/C(=C/N)CC(N)Cl", "reactions_kj_mol": [{"product": "CC/C(=C/N)CC=N.Cl", "barrier": 88, "reaction_energy": 78, "error": 3, "type": "loss of hydrogen chloride"}, {"product": "CCC(=C/N)/C=C/N.Cl", "barrier": 315, "reaction_energy": 72, "error": 3, "type": "loss of hydrogen chloride"}, {"product": "CC[C@@H](C=N)C[C@H](N)Cl", "barrier": 320, "reaction_energy": -2, "error": 3, "type": "[1,3] hydrogen shift"}, {"product": "N[C@@H]1CC[C@H]1C[C@@H](N)Cl", "barrier": 364, "reaction_energy": 27, "error": 3}]}

{"reactant": "C/C=C(/C(=S)SN)[C@@H]1S[C@@H]1P", "reactions_kj_mol": [{"product": "CC[C@]1(C(=S)SN)P[C@H]2S[C@H]21", "barrier": 166, "reaction_energy": -7, "error": 9}, {"product": "C/C=C1/[C@H](SN)SP[C@H]2S[C@@H]12", "barrier": 196, "reaction_energy": -78, "error": 3}, {"product": "C/C=C1/C(=S)P[C@H]2S[C@@H]12.NS", "barrier": 255, "reaction_energy": 42, "error": 3}]}

{"reactant": "C=C(C)SNO.CSCOOCl", "reactions_kj_mol": [{"product": "CSCOOCC(C)(Cl)SNO", "barrier": 88, "reaction_energy": -223, "error": 9}]}